Calculated barriers for different R in [R]CC(N=O)OC ([1,3] hydrogen shift) (electronic energies, gas phase; closed-shell steps only; lowest routes found; ±0.6 kcal/mol)

R = carboxy: COC(CC(=O)O)N=O → CO/C(CC(=O)O)=N/O

barrier, kcal/mol
COC(CSC)N=O → CO/C(CSC)=N/O: 61
COC(CCl)N=O → CO/C(CCl)=N/O: 62
COCC(N=O)OC → COC/C(=N\O)OC: 62
COC(CF)N=O → CO/C(CF)=N/O: 63
COC(C)N=O → CO/C(C)=N/O: 63
CC#CCC(N=O)OC → CC#CC/C(=N\O)OC: 64
COC(CC(=O)O)N=O → CO/C(CC(=O)O)=N/O: 64